Computed reactions, easiest found (gas phase, electronic energies; products apart; closed-shell steps only; ±0.5 kcal/mol)

Start: CS/C=C(\N)NO
1. CSC/C(N)=N/O; reaction energy -18.0 kcal/mol; barrier 47.7 kcal/mol
2. CS/C=C(\[NH3+])[N-]O; reaction energy 33.7 kcal/mol; barrier 51.2 kcal/mol
3. C.N=C(C=S)NO; reaction energy 12.8 kcal/mol; barrier 64.4 kcal/mol